Cl[SiH2]c1cccs1 with 5 partners: lowest calculated barriers found (gas phase, electronic energies; reactants and products apart; from a machine-learned potential, ±0.7 kcal/mol)

| partner | products | barrier (kcal/mol) | reaction energy (kcal/mol) |
|---|---|---|---|
| hydrazoic acid | N#N.N[SiH](Cl)c1cccs1 | 29.0 | -98.6 |
| 2-methoxybutadiene | C=C(OC)[C@@H]1C[C@H]2C=C[C@]1([SiH2]Cl)S2 | 29.5 | -3.6 |
| phenol | O=C1C=CC=C[C@@H]1[C@H]1C=CS[C@@H]1[SiH2]Cl | 38.8 | 16.6 |
| hydrogen cyanide | C=N[SiH](Cl)c1cccs1 | 39.9 | -26.2 |
| methanethiol | CS[C@@H]1C=C[C@@H]([SiH2]Cl)S1 | 44.5 | -0.3 |